Computed reactions, easiest found (gas phase, no zero-point energy; reactants and products apart; closed-shell steps only; machine-learned potential, ±0.6 kcal/mol)

Reactant: C/N=C(/C)C(Cl)(C#N)OC
Product: C#N.C=N/C(C)=C(\Cl)OC
Barrier: 58.0 kcal/mol
Reaction energy: 22.2 kcal/mol

* * *

Reactant: BC.ClCC1CC1
Product: CB[C@@H]1C[C@@H]1CCl.[H][H]
Barrier: 21.1 kcal/mol
Reaction energy: -3.3 kcal/mol

Reactant: BC.ClCC1CC1
Product: BC1(CCl)CC1.C
Barrier: 27.1 kcal/mol
Reaction energy: -7.3 kcal/mol

Reactant: BC.ClCC1CC1
Product: B[C@@H]1C[C@@H]1CCl.C
Barrier: 28.7 kcal/mol
Reaction energy: -7.1 kcal/mol

Reactant: BC.ClCC1CC1
Product: CBC(CC)CCl
Barrier: 30.6 kcal/mol
Reaction energy: -39.0 kcal/mol

* * *

Reactant: CC(=O)OCCl.CO
Product: COC(C)=O.OCCl
Barrier: 34.3 kcal/mol
Reaction energy: -4.3 kcal/mol

Reactant: CC(=O)OCCl.CO
Product: CC(=O)CO.OCCl
Barrier: 77.3 kcal/mol
Reaction energy: 5.1 kcal/mol

Reactant: CC(=O)OCCl.CO
Product: COC(C)(O)OCCl
Barrier: 78.5 kcal/mol
Reaction energy: -1.6 kcal/mol

Reactant: CC(=O)OCCl.CO
Product: CC(O)(CO)OCCl
Barrier: 84.5 kcal/mol
Reaction energy: -2.2 kcal/mol